Calculated reaction path (gas phase, electronic energies; ±0.4 kcal/mol)

CC(C)(C)c1cncs1 → CC1(C)CC12C=NCS2

Reactant (Å):
C 1.8 -0.2 -0.6
C 0.6 -0.5 -0.1
S 0.6 -2.2 0.3
C 2.3 -2.3 -0.2
N 2.8 -1.2 -0.7
C -0.6 0.4 0.1
C -1.8 -0.2 -0.8
C -0.3 1.8 -0.3
C -1.0 0.4 1.6
H 2.1 0.8 -0.9
H 2.8 -3.2 -0.2
H -2.0 -1.2 -0.5
H -1.5 -0.2 -1.8
H -2.6 0.4 -0.6
H -0.0 1.8 -1.4
H 0.5 2.2 0.2
H -1.2 2.4 -0.2
H -0.2 0.7 2.2
H -1.9 1.0 1.7
H -1.3 -0.6 1.9

Transition state (Å), 87.0 kcal/mol above it:
C 1.8 -0.1 -0.4
C 0.5 -0.5 -0.6
S 0.4 -2.2 -0.4
C 1.7 -1.9 0.7
N 2.5 -0.9 0.3
C -0.7 0.4 -0.3
C -2.1 -0.1 -0.7
C -0.5 1.9 -0.6
C -0.3 0.1 1.1
H 2.2 0.9 -0.7
H 2.1 -2.8 1.2
H -2.2 -1.1 -0.4
H -2.2 0.0 -1.8
H -2.8 0.5 -0.2
H -0.5 2.0 -1.7
H 0.5 2.2 -0.3
H -1.3 2.5 -0.2
H 0.2 0.9 1.7
H -1.0 -0.5 1.7
H 0.8 -1.0 1.4

Product (Å), at 28.4 kcal/mol:
C 1.6 0.1 0.5
C 0.2 -0.3 0.4
S 0.1 -2.1 0.4
C 1.9 -2.2 0.5
N 2.5 -0.9 0.5
C -0.8 0.6 -0.3
C -2.0 -0.1 -0.9
C -0.4 1.8 -1.0
C -0.8 0.6 1.2
H 2.0 1.1 0.5
H 2.3 -2.8 -0.3
H -2.3 -1.0 -0.3
H -1.7 -0.5 -1.9
H -2.8 0.6 -1.0
H 0.0 1.6 -2.0
H 0.4 2.4 -0.5
H -1.2 2.5 -1.1
H -0.4 1.5 1.8
H -1.6 0.1 1.8
H 2.2 -2.7 1.4

Changing bonds at start, saddle and product (Å; atoms numbered as listed): C9–H20 1.09, 1.51, 4.45; C2–C9 2.49, 2.00, 1.51; C4–H20 4.44, 1.43, 1.09


C[C+](C)c1ccccc1 → C=C(C)C1C=C[CH+]C=C1

Reactant (Å):
C 0.6 2.3 0.4
C 0.8 0.9 0.5
C 2.1 0.5 1.1
C -0.0 -0.1 -0.0
C -1.3 0.3 -0.7
C -2.1 -0.6 -1.1
C -1.9 -2.0 -1.0
C -0.7 -2.4 -0.4
C 0.2 -1.5 0.1
H -0.2 2.6 1.1
H 1.4 2.9 0.6
H 0.2 2.6 -0.6
H 2.1 1.0 2.1
H 2.3 -0.5 1.3
H 2.9 1.0 0.6
H -1.5 1.3 -0.8
H -3.1 -0.3 -1.6
H -2.6 -2.7 -1.4
H -0.5 -3.5 -0.3
H 1.1 -1.8 0.6

Transition state (Å), 47.8 kcal/mol above it:
C 0.8 2.3 -0.1
C 1.1 0.9 0.3
C 2.3 0.6 0.8
C 0.0 -0.1 0.0
C -1.3 0.3 -0.3
C -2.2 -0.6 -0.6
C -1.9 -2.0 -0.6
C -0.7 -2.4 -0.3
C 0.3 -1.5 0.1
H -0.0 2.8 0.5
H 1.7 3.0 0.1
H 0.5 2.4 -1.1
H 0.5 0.5 1.3
H 2.5 -0.4 1.2
H 3.1 1.3 0.9
H -1.5 1.3 -0.3
H -3.2 -0.3 -0.9
H -2.7 -2.7 -0.9
H -0.4 -3.5 -0.3
H 1.3 -1.9 0.3

Product (Å), at 32.7 kcal/mol:
C 0.8 2.3 -0.3
C 1.2 0.9 0.3
C 2.4 0.6 0.7
C 0.0 -0.1 0.4
C -1.3 0.3 -0.1
C -2.2 -0.6 -0.5
C -1.9 -1.9 -0.6
C -0.6 -2.4 -0.2
C 0.3 -1.5 0.3
H 0.1 2.8 0.4
H 1.7 2.9 -0.3
H 0.4 2.2 -1.2
H -0.2 -0.1 1.5
H 2.6 -0.4 1.1
H 3.2 1.3 0.6
H -1.6 1.4 -0.0
H -3.2 -0.3 -0.9
H -2.6 -2.6 -1.0
H -0.4 -3.4 -0.3
H 1.3 -1.8 0.6

Changing bonds at start, saddle and product (Å; atoms numbered as listed): C3–H13 1.09, 1.86, 2.84; C4–H13 3.24, 1.48, 1.13


C=CO/C=C/C → C#CC.CC=O (loss of acetaldehyde)

Reactant (Å):
C -2.7 0.8 0.9
C -1.4 0.4 1.0
O -0.4 1.2 0.6
C 0.7 0.7 0.1
C 0.8 -0.5 -0.5
C 2.1 -1.0 -1.1
H -3.0 1.8 0.6
H -3.4 0.1 1.3
H -1.1 -0.6 1.3
H 1.6 1.3 0.1
H -0.1 -1.1 -0.6
H 2.9 -0.3 -1.0
H 2.4 -2.0 -0.7
H 1.9 -1.2 -2.2

Transition state (Å), 61.1 kcal/mol above it:
C 1.7 -0.6 0.1
C 1.2 -1.1 -1.1
O 0.8 -0.3 -2.0
C -0.8 0.6 -1.2
C -0.8 0.5 0.1
C -1.5 0.9 1.3
H 2.0 -1.4 0.9
H 2.1 0.3 0.2
H 1.0 -2.2 -1.2
H -1.2 0.7 -2.2
H 0.3 -0.2 0.3
H -2.4 1.5 1.1
H -0.8 1.5 1.9
H -1.7 0.0 1.9

Product (Å), at 14.6 kcal/mol:
C 2.0 -0.8 -0.2
C 1.4 -1.4 -1.4
O 1.3 -0.8 -2.5
C -0.9 1.0 -0.7
C -1.5 1.1 0.3
C -2.2 1.2 1.6
H 2.8 -1.5 0.2
H 2.4 0.2 -0.4
H 1.1 -2.5 -1.3
H -0.4 0.9 -1.6
H 1.3 -0.7 0.6
H -3.2 1.7 1.5
H -1.6 1.7 2.3
H -2.5 0.2 2.0

Changing bonds at start, saddle and product (Å; atoms numbered as listed): O3–C4 1.37, 2.00, 3.35; C5–H11 1.08, 1.33, 3.32; C1–H11 3.56, 1.44, 1.09